Calculated reactions (electronic energies, gas phase; ±2 kcal/mol)

**CC(S)(C#CF)N=S**

| product | barrier (kcal/mol) |
|---|---|
| CC([S-])(C#CF)[NH+]=S | 23.8 |
| CC1(C#CF)SN1S | 33.4 |
| CC(=C=C(F)S)N=S | 45.5 |